Calculated reactions, lowest barriers found (gas phase, no zero-point energy; products apart; ±0.6 kcal/mol)

{"reactant": "C=N[C@]1(CC)O[C@H]1Cl", "reactions_kcal_mol": [{"product": "C=NC(Cl)(C=O)CC", "barrier": 22.5, "reaction_energy": -15.9}, {"product": "C/N=C1\\OC1Cl.C=C", "barrier": 66.2, "reaction_energy": 36.0, "type": "loss of ethylene"}]}